Computed activation energies (gas phase, no zero-point energy; relative to separate molecules; closed-shell steps only)

# CPC1NCS1
* CP/C=[NH+]/C[S-], Ea = 25.4 ± 0.4 kcal/mol
* CP/C=[NH+]\C[S-], Ea = 28.3 ± 0.5 kcal/mol

---

# N#COC(=O)S
* N#CO.O=C=S, Ea = 31.1 ± 0.4 kcal/mol
* N#COC(O)=S, Ea = 39.3 ± 0.4 kcal/mol
* O=C=NC(=O)S, Ea = 41.9 ± 0.4 kcal/mol
* N#CS.O=C=O, Ea = 51.9 ± 0.4 kcal/mol

---

# C#CC/C=C/O.O=C(Cl)CCCl
* O/C=C/C=C=CC(O)(Cl)CCCl, Ea = 32.4 ± 0.8 kcal/mol

---

# CC(C=O)(/C=C/O)CF
* C[C@]1(CF)[C@H](C=O)[C@@H]1O, Ea = 47.5 ± 0.6 kcal/mol
* C=C(C=O)/C=C/O.CF, Ea = 71.6 ± 2.1 kcal/mol
* C=O.CC(=C/F)/C=C/O, Ea = 76.7 ± 0.6 kcal/mol
* C#CO.C/C(=C/O)CF, Ea = 79.5 ± 0.6 kcal/mol
* C=C(/C=C/O)CF.C=O, Ea = 80.0 ± 0.7 kcal/mol

---

# C/C=C(/[C@H](N)CC)[C@@H](N)[SiH3]
* C=C.CC/C(=C/N)C(N)[SiH3], Ea = 58.4 ± 0.7 kcal/mol
* C=C.CC/C(=C\N)C(N)[SiH3], Ea = 62.0 ± 0.7 kcal/mol
* C/C=C(/C=C/C)C(N)[SiH3].N, Ea = 78.7 ± 0.7 kcal/mol

---

# C=C(C)C(CC)N=C=O
* CC/C=C(\C)COC#N, Ea = 44.8 ± 0.6 kcal/mol
* CC[C@@H]1N2C(=O)C[C@@]12C, Ea = 49.5 ± 0.6 kcal/mol
* C=C1CC(=O)NC1CC, Ea = 91.2 ± 0.7 kcal/mol

---

# FCC#CC1=NC1
* [C-]#[N+]CC#CCF, Ea = 49.4 ± 0.5 kcal/mol
* CN=C=C=C=CF, Ea = 68.6 ± 0.5 kcal/mol
* FC=C=C=C1CN1, Ea = 69.7 ± 0.5 kcal/mol
* FCC=C=C1C=N1, Ea = 91.5 ± 0.5 kcal/mol

---

# CSC(P)OC(C)=O
* CC(=O)O.CSC=P, Ea = 42.8 ± 0.6 kcal/mol
* CC(=O)OC=P.CS, Ea = 55.1 ± 0.6 kcal/mol
* CS[C@@H]1O[C@@H](C)OP1, Ea = 78.2 ± 0.6 kcal/mol
* C[C@@]1(O)CS[C@@H](P)O1, Ea = 79.1 ± 0.6 kcal/mol
* CC=O.CSC1OP1, Ea = 81.0 ± 0.6 kcal/mol

---

# C=C(Cl)N(CN)C(C)(N)F
* C=C(Cl)N(CN)C(C)=N.F, Ea = 23.1 ± 0.7 kcal/mol
* C/C(Cl)=N/C(C)(N)F.C=N, Ea = 40.5 ± 0.7 kcal/mol
* C/C(Cl)=N/CN.CC(=N)F, Ea = 41.2 ± 0.7 kcal/mol
* C=C(Cl)NC(C)(N)F.C=N, Ea = 51.0 ± 0.7 kcal/mol
* C/C(Cl)=N\C(C)(N)F.C=N, Ea = 51.7 ± 0.7 kcal/mol
* C=C(Cl)NCN.CC(=N)F, Ea = 55.2 ± 0.7 kcal/mol
* C[C@](N)(F)N1CN[C@@]1(C)Cl, Ea = 68.8 ± 2.1 kcal/mol

---

# C[C@@H]([C@H](F)C#N)[C@@H](N)O
* C[C@H](C=O)[C@H](F)C#N.N, Ea = 42.8 ± 0.6 kcal/mol
* C[C@H]1[C@H](F)C(=N)O[C@@H]1N, Ea = 62.9 ± 0.6 kcal/mol
* C[C@H](C=N)[C@H](F)C#N.O, Ea = 63.2 ± 0.6 kcal/mol
* C[C-]([C@H](F)C#N)[C@@H]([NH3+])O, Ea = 66.6 ± 0.6 kcal/mol
* C=CC(N)O.N=C=CF, Ea = 79.5 ± 0.7 kcal/mol

---

# C=C[C@@H]1CC[C@H](O)[C@H]1C
* C[C@H]1[C@H]2CC[C@@H]1O[C@H]2C, Ea = 56.8 ± 0.4 kcal/mol
* C=CC(O)CC/C=C/C, Ea = 57.7 ± 0.4 kcal/mol
* C[C@H]1[C@H]2CC[C@@H]1O[C@@H]2C, Ea = 58.8 ± 0.4 kcal/mol
* C=C[C@@H]1CC=C[C@H]1C.O, Ea = 71.7 ± 0.4 kcal/mol
* C=CC1CCC=C1C.O, Ea = 74.2 ± 0.4 kcal/mol
* C[C@H]1[C@@H]2CCO[C@H]1CC2, Ea = 78.2 ± 0.4 kcal/mol
* C=C[C@H](CC)[C@H](C)C=O, Ea = 84.2 ± 0.4 kcal/mol
* C=CC(CC)CCC=O, Ea = 86.4 ± 0.4 kcal/mol

---

# O[C@@H]1C=C2CN[C@@H]21
* O/C=C\C1=CNC1, Ea = 32.1 ± 0.5 kcal/mol
* [O-]/C=C/C1=C[NH2+]C1, Ea = 41.2 ± 0.5 kcal/mol
* C#CCN/C=C\O, Ea = 45.4 ± 2.1 kcal/mol
* O[C@@H]1C[C@]23CN2[C@H]13, Ea = 59.6 ± 0.5 kcal/mol